Computed reactions, easiest found (gas phase, electronic energies; reactants and products apart; closed-shell steps only)

reaction, barrier, reaction energy (eV)
C=C=C/C=C\CO>>C=C/C=C\C=C\O  1.14 ± 0.01  -0.88 ± 0.01
C=C=C/C=C\CO>>C=C/C=C\C(=C)O  1.61 ± 0.01  -0.89 ± 0.01
C=C=C/C=C\CO>>C=C/C=C\CC=O  2.05 ± 0.09  -0.98 ± 0.01
C=C=C/C=C\CO>>C=C=CCC1CO1  3.31 ± 0.01  +0.54 ± 0.01
C=C=C/C=C\CO>>C#C/C=C/CCO  3.57 ± 0.01  +0.04 ± 0.01
C=C(C)CNS.CC1=CCC1>>C/C(=C\NS)CC1(C)CCC1  1.59 ± 0.03  -1.24 ± 0.03
C=C(C)CNS.CC1=CCC1>>C=C(CNS)CC1(C)CCC1  1.62 ± 0.03  -1.03 ± 0.03
C=C(C)CNS.CC1=CCC1>>CC1=CCC1C(C)(C)CNS  1.68 ± 0.03  -1.02 ± 0.03
CC(F)(S)CS.ClC12CN1CN2>>C[C@@](F)(CS)S[C@@]1(Cl)CNCN1  0.54 ± 0.04  -2.40 ± 0.04
C=C(S)C(O)P.OC1=C2OC12>>C=C(S)C(O)[PH2]=C1OC=C1O  -0.40 ± 0.03  -1.47 ± 0.03
C=C(S)C(O)P.OC1=C2OC12>>C=C(S)C(O)[PH2]=C=C(O)C=O  -0.23 ± 0.03  -2.88 ± 0.03
C=C(S)C(O)P.OC1=C2OC12>>O=C/C(O)=C1/C[C@@]1(S)[C@@H](O)P  -0.18 ± 0.03  -4.19 ± 0.03
C=CC(F)(F)F.CPC(C)Cl>>CC(Cl)P(C)CCC(F)(F)F  2.90 ± 0.03  -1.41 ± 0.03
C=CC(F)(F)F.CPC(C)Cl>>CPC(C)(Cl)CCC(F)(F)F  3.56 ± 0.03  -1.25 ± 0.03
C=CC(F)(F)F.CPC(C)Cl>>CPC(Cl)CCCC(F)(F)F  3.72 ± 0.03  -1.18 ± 0.03
CO[C@@H](C)CC[C@@H](N)Cl>>COC(C)CCC=N.Cl  1.05 ± 0.03  +0.80 ± 0.03
CO[C@@H](C)CC[C@@H](N)Cl>>C=CCCC(N)Cl.CO  2.99 ± 0.03  +0.86 ± 0.03
CO[C@@H](C)CC[C@@H](N)Cl>>C/C=C/CC(N)Cl.CO  3.27 ± 0.03  +0.75 ± 0.03
CO[C@@H](C)CC[C@@H](N)Cl>>COC(C)C/C=C/N.Cl  3.40 ± 0.03  +0.90 ± 0.03
CO[C@@H](C)CC[C@@H](N)Cl>>CC[C@H](C[C@@H](N)Cl)OC  4.54 ± 0.03  +0.22 ± 0.03
CO[C@@H](C)CC[C@@H](N)Cl>>C.CO/C=C/CC(N)Cl  4.98 ± 0.03  +0.90 ± 0.03
C[O+]=C1C=CC(=CCB(O)O)C=C1>>C/[O+]=C1\C=C=C(CCB(O)O)C=C1  3.68 ± 0.04  +2.81 ± 0.04
[BH3-][N+]#CC=C>>BN=C=CC  1.99 ± 0.02  -0.71 ± 0.02
[BH3-][N+]#CC=C>>BN[C]C=C  2.34 ± 0.02  +0.89 ± 0.02
N#CC(=O)CC(=O)O>>C=C(O)C#N.O=C=O  1.33 ± 0.02  -0.09 ± 0.02
N#CC(=O)CC(=O)O>>N#C/C(O)=C\C(=O)O  2.78 ± 0.02  +0.15 ± 0.02
N#CC(=O)CC(=O)O>>N=C1OC(=O)CC1=O  2.87 ± 0.02  -0.07 ± 0.02
Cn1onc(N)c1=N.OC#CCP>>CN1ONC(N)(C(=C=O)CP)C1=N  0.42 ± 0.04  -1.40 ± 0.04
Cn1onc(N)c1=N.OC#CCP>>Cn1onc(N)c1=N.O=C=CCP  0.84 ± 0.04  -1.27 ± 0.04
Cn1onc(N)c1=N.OC#CCP>>Cn1on(/C(O)=C/CP)c(=N)c1=N  1.60 ± 0.04  -1.18 ± 0.04
C=C(C#CO)OCC>>C=C=C=CO.CC=O  2.09 ± 0.02  +0.30 ± 0.02
C=C(C#CO)OCC>>C=C.CC(=O)C#CO  2.09 ± 0.01  +0.28 ± 0.01
C=C(C#CO)OCC>>CCOC(C)=C=C=O  2.12 ± 0.02  -1.34 ± 0.02
C=C(C#CO)OCC>>C=C(C=C=O)OCC  2.58 ± 0.01  -1.47 ± 0.01
C=C(C#CO)OCC>>C=C1OCC/C1=C/O  2.81 ± 0.09  -1.82 ± 0.01
C=C(C#CO)OCC>>C=C.C=C(O)C#CO  3.03 ± 0.01  +0.79 ± 0.01
O=CC1=NCC=C1>>O=CC1=CCC=N1  1.21 ± 0.02  +0.09 ± 0.02
O=CC1=NCC=C1>>O=Cc1ccc[nH]1  1.41 ± 0.02  -0.89 ± 0.02
O=CC1=NCC=C1>>[C-]#[O+].[C]1C=CCN1  2.86 ± 0.02  +1.65 ± 0.02